[1,5] hydrogen shift, calculated (gas phase, no zero-point energy; closed-shell steps only; from a machine-learned potential)

reaction energy in kJ/mol
- FC1C=CC=C1 → FC1=CC=CC1: -18 ± 2
- Oc1cnn[nH]1 → OC1C=NN=N1: 112 ± 2
- c1ccc(-c2cnn[nH]2)cc1 → C1=NN=NC1c1ccccc1: 114 ± 3
- NC#CC=O → N=C=C=CO: 23 ± 1
- CC(=O)Nc1cnn[nH]1 → CC(=O)Nc1cn[nH]n1: -18 ± 3
- C=CC(=C=N)C1C=CC1 → C/C=C(\C#N)C1C=CC1: -114 ± 3